Loss of hydrogen chloride, calculated barrier and reaction energy (gas phase, no zero-point energy; products apart; closed-shell steps only; ±3 kJ/mol)

barrier, reaction energy in kJ/mol
- CNC(C)NCCl → C=NC(C)NC.Cl: 98, +81
- O=C=NSC(O)Cl → Cl.O=C=NSC=O: 125, +6
- C[C@H](C#CF)[C@@H](N)Cl → C/C(C#CF)=C/N.Cl: 128, +57
- C=NC(C)(Cl)CC(C)C → C=N/C(C)=C/C(C)C.Cl: 135, +79
- CCC(C)N(Cl)OC → CC/C(C)=N/OC.Cl: 136, -75
- CN1CC=C(C(C)(C)Cl)C1 → C=C(C)C1=CCN(C)C1.Cl: 189, +69
- C/C=C(/CO)C(C)(F)Cl → C=C(F)/C(=C\C)CO.Cl: 197, +75
- Cl[C@H]1CC[C@@H](Br)O1 → BrC1CC=CO1.Cl: 197, +78
- NOCNOC(Cl)CCl → Cl.NOCNO/C=C/Cl: 217, +106
- CC(Cl)CCP(C)F → C=CCCP(C)F.Cl: 239, +94
- O=N[C@]12C[C@H]1CCP2Cl → Cl.O=N[C@]12C[C@H]1CC=P2: 246, +146
- C/C=C(/CO)C(C)(F)Cl → C=C/C(CO)=C(\C)F.Cl: 258, +66
- ClC[C@H]1CO[C@H]2CBN1C2 → C=C1COC2CBN1C2.Cl: 265, +79
- CC(C#N)/C=C(\Cl)CCl → C=C(Cl)/C=C(\C)C#N.Cl: 267, +64
- C=C(Cl)CC(=O)NS → C=C=CC(=O)NS.Cl: 279, +125